Isomers, calculated energies in eV (electronic energies, gas phase; best shapes found; ±0.02 eV)

CC(C#N)COC#N  0.00
CC1(CN=C=O)C=N1  0.66
C/C(C=N)=C\OC#N  0.79
C=C(C=N)COC#N  0.86
[C-]#[N+]C(C)COC#N  0.94
N=C1CC2(C=N2)CO1  1.07
CC1(COC#N)C=N1  1.70
[CH]/N=C(\C)COC#N  2.17

C=C1CC(C)=CC(C)NC1=N  0.00
CC=C=C1CCC(=C(N)N)C1  0.75
C/C=C1\C[C@]2(C(=N)N)C[C@]12C  0.86
C=C(CC(C)=C=CC)C(=N)N  0.96
CC=C=C(C)CC1CNC1=N  1.48

C[C@H](F)[C@H](Cl)C=O  0.00
C/C=C(/Cl)C(O)F  0.11
CC(F)/C(Cl)=C\O  0.25

CC(=O)NCOC(=S)CCF  0.00
CC(=O)NCO/C(S)=C/CF  0.70
C=C(O)NCOC(=S)CCF  1.05

O=CCC(=O)SCCl  0.00
S=C1CC(Cl)OCO1  0.30
O=CCC(=S)OCCl  0.50
O/C=C/C(=S)OCCl  0.58
O=C/C=C(\S)OCCl  0.73
O=C/C=C(/S)OCCl  1.04
OC1C=C(OCCl)S1  1.40

C=C1CNC(C)C1(C)C  0.00
CC/N=C\C(C)=C(C)C  0.47
C/C=N\CC(C)=C(C)C  0.59
C[C@H]1N2C[C@@]2(C)C1(C)C  1.10